Isomers by computed energy, kJ/mol (gas phase, no zero-point energy; best shapes found; machine-learned potential, ±2 kJ/mol)

FC1(CBr)CS1  0
FC1(Br)CCS1  1
F[C-]1CC[S+]1Br  119

O=C(O)COC(=O)CC(=O)OO  0
O=C(CC1(O)OCC(=O)O1)OO  30
O=C(O)COC(=O)/C=C(\O)OO  54
O=C(/C=C1/OCC(O)(O)O1)OO  100
O=C(CC(=O)OC=C(O)O)OO  110
O=C1C=C(OO)OC(O)(O)CO1  150

CC1C=C(F)SC1=O  0
Cc1cc(F)sc1O  30
CC(=O)/C=C\C(F)=S  72
C/C(C=O)=C/C(F)=S  73
CC(C=C=O)C(F)=S  87
CC(=C=O)CC(F)=S  89

C[Si](C)(C)c1ccc(F)o1  0
C[Si](C)(C)C=C=CC(=O)F  25
C[Si]1(C)C[C@@]12C=C[C@@H](F)O2  138
C[Si](C)(C)C(=O)C=C=CF  160
C[Si]1(C)CC2(F)C=C[CH-][O+]21  215